Computed reactant, transition state and product (electronic energies, gas phase; ±0.5 kcal/mol)

C[C@@H](S)[C@@H](N)Br → Br.C[C@H]1S[C@H]1N (loss of hydrogen bromide)

Reactant (Å):
C -0.90 -0.67 1.21
C -0.12 0.46 0.53
S 1.02 1.10 1.79
C 0.60 -0.06 -0.70
N -0.27 -0.72 -1.59
Br 1.54 1.50 -1.60
H -0.23 -1.48 1.49
H -1.38 -0.29 2.11
H -1.66 -1.06 0.54
H -0.80 1.26 0.24
H 1.59 2.04 1.04
H 1.44 -0.70 -0.43
H -1.02 -0.11 -1.91
H 0.21 -1.08 -2.40

Transition state (Å), 22.3 kcal/mol above it:
C -1.35 -0.32 0.95
C -0.15 0.45 0.44
S 1.12 0.67 1.74
C 0.61 -0.21 -0.64
N 0.21 -1.29 -1.22
Br 1.57 2.53 -1.45
H -1.07 -1.30 1.34
H -1.82 0.24 1.76
H -2.10 -0.44 0.17
H -0.40 1.45 0.08
H 1.76 1.61 1.01
H 1.55 0.25 -0.95
H -0.69 -1.70 -1.01
H 0.77 -1.73 -1.93

Product (Å), at +12.1 kcal/mol:
C -1.65 -0.19 0.75
C -0.40 0.47 0.23
S 1.15 0.25 1.19
C 0.59 -0.29 -0.53
N 0.38 -1.64 -0.86
Br 2.14 3.12 -0.74
H -1.45 -1.18 1.16
H -2.09 0.41 1.54
H -2.37 -0.29 -0.06
H -0.52 1.50 -0.08
H 1.91 2.06 0.23
H 1.14 0.26 -1.29
H -0.06 -2.16 -0.12
H 1.24 -2.10 -1.13

Bond lengths, start to saddle to product (Å; atoms in order): S3–H11 1.34, 1.36, 2.19; C4–Br6 2.03, 3.01, 3.75; S3–C4 2.78, 2.58, 1.89; Br6–H11 2.70, 2.63, 1.45